Calculated reactions (electronic energies, gas phase; relative to separate molecules; closed-shell steps only)

{"reactant": "C=NOC1=CC1.CSNNS", "reactions_kcal_mol": [{"product": "CSNN(S)CNOC1=CC1", "barrier": 47.4, "error": 0.8, "type": "addition"}]}

{"reactant": "OCC1=CCOCN1", "reactions_kcal_mol": [{"product": "C=CC(=N)CO.C=O", "barrier": 40.1, "error": 0.6, "type": "retro-[4+2] cycloaddition"}, {"product": "C1CC2(CO2)NCO1", "barrier": 51.0, "error": 0.6}, {"product": "C=N/C(=C\\CO)CO", "barrier": 62.6, "error": 0.6}, {"product": "O[C@@]12C[C@@H]1COCN2", "barrier": 81.9, "error": 2.1}, {"product": "C=C1C=COCN1.O", "barrier": 89.0, "error": 0.6, "type": "loss of water"}, {"product": "C1=CNCOC1.C=O", "barrier": 105.0, "error": 0.6, "type": "loss of formaldehyde"}]}

{"reactant": "CC#C[C@@H]1C[C@@H]2CCC[C@H]1C2", "reactions_kcal_mol": [{"product": "CC=C=CCC1CC=CCC1", "barrier": 53.3, "error": 0.5}]}

{"reactant": "NC(=O)[C@@H]1C[C@@H]2CCC[C@H]1C2", "reactions_kcal_mol": [{"product": "N=C(O)[C@@H]1C[C@@H]2CCC[C@H]1C2", "barrier": 51.1, "error": 0.8, "type": "[1,3] hydrogen shift"}, {"product": "N.O=C=C1C[C@@H]2CCC[C@H]1C2", "barrier": 83.9, "error": 0.8, "type": "loss of ammonia"}, {"product": "N[C@@]1(O)[C@H]2C[C@@H]3C[C@H](C2)[C@H]1C3", "barrier": 90.9, "error": 0.8}, {"product": "C[C@@H](C(N)=O)[C@@H]1CC=CCC1", "barrier": 114.1, "error": 0.8}]}

{"reactant": "FC(F)[C@@H]1C[C@H]2CCC[C@@H]1C2", "reactions_kcal_mol": [{"product": "F.F/C=C1\\C[C@H]2CCC[C@@H]1C2", "barrier": 68.1, "error": 0.8, "type": "loss of hydrogen fluoride"}, {"product": "C[C@H]1CCC=CC[C@H]1C(F)F", "barrier": 97.7, "error": 2.2}, {"product": "FC(F)CCC1CC=CCC1", "barrier": 110.9, "error": 0.8}, {"product": "C[C@@H](C(F)F)[C@H]1CC=CCC1", "barrier": 113.5, "error": 0.8}, {"product": "CCCC1CC=C(C(F)F)C1", "barrier": 114.8, "error": 0.8}, {"product": "C[C@@H]1CCC=C[C@H](C(F)F)C1", "barrier": 119.2, "error": 0.8}]}

{"reactant": "N[C@@H]1C[C@@H]2CCC[C@H]1C2", "reactions_kcal_mol": [{"product": "[NH3+][C@@H]1C[C@@H]2CCC[C-]1C2", "barrier": 91.6, "error": 0.6, "type": "[1,3] hydrogen shift"}, {"product": "C[C@@H]1CCC[C@H](C=N)C1", "barrier": 94.4, "error": 0.6}, {"product": "N=CCC1CCCCC1", "barrier": 96.5, "error": 0.6}]}